Calculated reaction path (electronic energies, gas phase; ±0.6 kcal/mol)

CB(O)[C@@]12CN(O1)[C@H]2F → CB(O)C(=O)C/N=C/F

Reactant (Å):
C -0.402 -2.227 0.322
B 0.420 -0.955 0.697
O 1.406 -1.014 1.616
C 0.142 0.458 0.044
C -1.065 1.402 0.008
N 0.061 2.265 -0.556
O 0.910 1.621 0.575
C 0.425 1.030 -1.343
F 1.692 1.011 -1.795
H -0.018 -3.124 0.804
H -0.414 -2.388 -0.758
H -1.446 -2.100 0.619
H 1.834 -0.161 1.752
H -1.396 1.770 0.971
H -1.876 1.217 -0.695
H -0.255 0.823 -2.168

Transition state (Å), 20.8 kcal/mol above it:
C -0.532 -2.050 0.168
B 0.432 -0.937 0.687
O 1.421 -1.242 1.553
C 0.270 0.570 0.181
C -1.018 1.394 0.068
N -0.203 2.276 -0.832
O 1.104 1.471 0.876
C 0.485 1.042 -1.260
F 1.749 1.199 -1.700
H -0.265 -3.033 0.552
H -0.528 -2.092 -0.923
H -1.562 -1.832 0.459
H 1.965 -0.488 1.794
H -1.355 1.885 0.975
H -1.846 0.936 -0.479
H -0.098 0.528 -2.030

Product (Å), at -78.8 kcal/mol:
C 0.652 -1.763 -0.130
B 0.646 -0.832 1.121
O 1.226 -1.212 2.272
C -0.059 0.633 1.243
C -0.701 1.386 0.088
N 0.041 1.181 -1.143
O -0.096 1.133 2.357
C -0.616 0.819 -2.139
F -0.007 0.609 -3.301
H 1.040 -2.751 0.108
H 1.268 -1.325 -0.918
H -0.347 -1.869 -0.556
H 1.090 -0.522 2.938
H -0.689 2.444 0.342
H -1.747 1.061 0.019
H -1.685 0.632 -2.208

Changing bonds at start, saddle and product (Å; atoms numbered as listed): C4–C8 1.53, 1.53, 3.43; N6–O7 1.56, 2.30, 3.50


C=C(N)C(C)(N=O)OC → C=C=N.CO/C(C)=N\O

Reactant (Å):
C -0.961 -2.226 0.413
C -0.258 -1.148 0.781
N 0.412 -1.026 1.993
C -0.221 0.133 -0.026
C -0.770 0.018 -1.431
N -1.218 1.054 0.707
O -0.690 1.922 1.342
O 1.090 0.604 0.054
C 1.417 1.736 -0.736
H -0.975 -3.109 1.037
H -1.536 -2.246 -0.495
H 1.242 -0.458 1.934
H 0.568 -1.897 2.470
H -1.797 -0.334 -1.397
H -0.167 -0.674 -2.014
H -0.773 0.991 -1.916
H 0.712 2.554 -0.590
H 2.399 2.056 -0.402
H 1.466 1.478 -1.794

Transition state (Å), 44.3 kcal/mol above it:
C -1.089 -2.267 0.668
C -0.429 -1.249 1.166
N 0.203 -0.699 2.153
C -0.236 0.286 -0.396
C -0.799 -0.234 -1.676
N -1.046 0.948 0.425
O -0.439 1.523 1.436
O 1.128 0.353 -0.330
C 1.644 1.663 -0.607
H -1.187 -3.158 1.273
H -1.521 -2.252 -0.317
H -0.065 0.429 2.124
H 1.210 -0.793 2.056
H -1.879 -0.329 -1.603
H -0.347 -1.189 -1.935
H -0.568 0.470 -2.478
H 1.199 2.395 0.063
H 2.715 1.604 -0.443
H 1.449 1.927 -1.647

Product (Å), at +10.6 kcal/mol:
C -1.644 -2.292 1.362
C -0.548 -1.629 1.624
N 0.406 -0.913 1.926
C -0.102 0.460 -0.907
C -0.356 -0.387 -2.107
N -1.107 0.933 -0.270
O -0.772 1.623 0.923
O 1.213 0.554 -0.597
C 1.722 1.817 -0.141
H -1.921 -3.145 1.959
H -2.263 -1.971 0.539
H -0.330 0.958 1.475
H 1.280 -1.149 1.463
H -1.422 -0.451 -2.294
H 0.043 -1.386 -1.935
H 0.153 0.029 -2.975
H 1.745 1.860 0.943
H 2.730 1.881 -0.540
H 1.114 2.634 -0.517

Bond lengths, start to saddle to product (Å; atoms in order): C2–C4 1.51, 2.20, 3.31; N3–H12 1.01, 1.16, 2.06; O7–H12 3.12, 1.35, 0.97


S=C1OCCC1(Cl)Cl → Cl.S=C1OCC=C1Cl (loss of hydrogen chloride)

Reactant (Å):
S -1.413 -2.185 -1.556
C -0.741 -0.913 -0.838
O -1.211 0.339 -0.914
C -0.391 1.263 -0.159
C 0.342 0.387 0.839
C 0.527 -0.882 0.026
Cl 0.746 -2.314 1.009
Cl 1.905 -0.690 -1.094
H 0.286 1.758 -0.853
H -1.062 1.986 0.292
H -0.302 0.156 1.687
H 1.282 0.798 1.188

Transition state (Å), 56.2 kcal/mol above it:
S -1.301 -2.210 -1.704
C -0.745 -0.937 -0.877
O -1.053 0.342 -1.114
C -0.552 1.220 -0.079
C 0.299 0.349 0.829
C 0.092 -0.970 0.336
Cl 0.546 -2.366 1.094
Cl 2.372 -0.304 -1.026
H 0.023 1.995 -0.577
H -1.412 1.651 0.430
H 0.295 0.507 1.900
H 1.406 0.428 0.415

Product (Å), at +4.9 kcal/mol:
S -0.613 -1.965 -1.730
C -0.587 -0.731 -0.676
O -1.059 0.495 -0.949
C -0.871 1.366 0.179
C -0.225 0.515 1.213
C -0.062 -0.707 0.699
Cl 0.629 -2.070 1.432
Cl 2.913 -0.625 -1.459
H -0.245 2.199 -0.141
H -1.848 1.744 0.479
H 0.059 0.854 2.196
H 1.879 -1.370 -1.617

Bond lengths, start to saddle to product (Å; atoms in order): C5–H12 1.09, 1.18, 4.00; C6–Cl8 1.79, 2.74, 3.68; Cl8–H12 2.79, 1.88, 1.28